Loss of bromide, calculated reaction energy and barrier (gas phase, no zero-point energy; relative to separate molecules; products in contact; closed-shell steps only; from a machine-learned potential, ±0.7 kcal/mol)

(reaction energy, barrier; kcal/mol)
- BrC1CN=CS1.CC1=NC1C=N → CC1=NC1C=[NH2+].[Br-].c1cscn1: -19.1, 27.0
- CC(C)(C)[C@](C)(Br)[C@@H](F)CN → C/C(=C(/F)C[NH3+])C(C)(C)C.[Br-]: +35.1, 64.1
- CCN([SiH2]C)C(Br)N=N → C[SiH2]N1C=N[NH2+]C1C.[Br-]: -17.9, 44.7
- CCN([SiH2]C)C(Br)N=N → CCN1C=N[NH2+][SiH]1C.[Br-]: -33.4, 48.3
- C=CS[C@](C)(Cl)[C@H](C)Br → C=C[S+]1C(C)C1(C)Cl.[Br-]: +38.8, 54.2